Loss of methane, calculated (electronic energies, gas phase; products apart; closed-shell steps only)

barrier, reaction energy in kcal/mol
C/C(=N/P(C)CF)NCl>>C.CC(/N=P\CF)=N\Cl  47.9 ± 0.6  20.1 ± 0.6
CC(C)/C=C(\N)P>>C.C/C=C\C(=N)P  73.0 ± 0.5  20.2 ± 0.5
CC(C)[C@](C)(O)[C@@H](C)O>>C.CC(C)C(=O)C(C)O  89.7 ± 0.4  6.0 ± 0.4
C[C@H]1CCO[C@@](C)(O)C1=C=O>>C.CC1CCOC(=O)C1=C=O  78.4 ± 0.4  -3.7 ± 0.4
CCC(C)(C)C1(C)CN1>>C.CCC(C)(C)C1=NC1  95.8 ± 2.1  22.1 ± 0.6
CC(=C=CO)CBr>>C.O=CC#CCBr  84.6 ± 0.5  17.4 ± 0.5
CC1=NCC(C)(N)CN1>>C.CC1=NCC(=N)CN1  90.0 ± 2.1  18.2 ± 0.6
[BH3-][O+](C)C(=O)/C=C\C#N>>BOC(=O)/C=C\C#N.C  56.3 ± 0.7  -39.9 ± 0.6
CC1CC=C(S)N1>>C.SC1=CCC=N1  85.2 ± 2.1  13.5 ± 0.5
CC[C@H]1OCN[C@@H]1C>>C.CCC1C=NCO1  103.8 ± 0.6  13.7 ± 0.6
C[C@H]1C(=S)CS[C@@]1(C)O>>C.CC1C(=O)SCC1=S  87.4 ± 0.6  4.4 ± 0.6
CO/C(C)=C/[SiH](C)C>>C.C=C(/C=[SiH]/C)OC  80.1 ± 0.6  48.2 ± 0.6
CN[SiH](C)CCN>>C.C/N=[SiH]\CCN  84.2 ± 0.5  50.8 ± 0.5
CC(O)C1(C)C[SiH2]C1>>C.CC1(C=O)C[SiH2]C1  88.7 ± 0.6  11.3 ± 0.6